Isomers, calculated energies in kJ/mol (gas phase, electronic energies; best shapes found; from a machine-learned potential)

| isomer | energy |
|---|---|
| S/C=C1\C=CCC1 | 0 |
| S=CC1C=CCC1 | 20 ± 2 |
| S[C@H]1[C@H]2C=CC[C@@H]12 | 51 ± 2 |
| C=C/C=C(\C)C=S | 55 ± 2 |

| isomer | energy |
|---|---|
| CC1=CC(=O)C(O)O1 | 0 |
| C/C(O)=C/C(=O)C=O | 0 |
| CC(=O)/C=C(/O)C=O | 19 ± 1 |
| CC(=O)CC(=O)C=O | 22 ± 2 |
| Cc1cc(O)c(O)o1 | 39 ± 1 |
| CC(=O)/C=C1/OC1O | 142 ± 1 |
| CC1=C=C(O)C(O)O1 | 231 ± 1 |

| isomer | energy |
|---|---|
| O=C/C(O)=C/C(Cl)C=O | 0 |
| O=C/C(O)=C/C(Cl)=C/O | 20 ± 3 |
| O=C/C(O)=C/C(Cl)=C\O | 22 ± 3 |
| O=CC(=O)/C=C(/Cl)CO | 33 ± 3 |

| isomer | energy |
|---|---|
| C/N=C1/CC(O)C(N)=C1[SiH3] | 0 |
| C[NH+]1C(CC=O)=C1[C-](N)[SiH3] | 355 ± 3 |
| CN1C2=C1[C@](N)([SiH3])[C@H](O)C2 | 404 ± 3 |

| isomer | energy |
|---|---|
| C[C@]1(S)CC[C@@H](ON)N1 | 0 |
| C=C(S)CCC(N)ON | 58 ± 3 |
| C[C@]1([S-])CC[C@@H](ON)[NH2+]1 | 92 ± 3 |

| isomer | energy |
|---|---|
| C[C@@H](N)[C@H](C)/C=N\C=C/O | 0 |
| C=N[C@@H](C=O)[C@@H](C)[C@@H](C)N | 11 ± 3 |
| C[C@@H](N)[C@H](C)/C=N/C=C/O | 15 ± 3 |
| C[C@H]([C@H]1N=C[C@@H]1O)[C@@H](C)N | 55 ± 3 |